Calculated start, saddle point and product (gas phase, electronic energies; ±0.7 kcal/mol)

CO/C=C(Cl)\N=C(/C)PN → C=C(/N=C(/Cl)COC)PN ([1,5] hydrogen shift)

20
reactant, positions in Å
C 3.17 0.45 0.01
O 1.80 0.27 0.35
C 1.10 1.43 0.34
C -0.19 1.47 -0.01
Cl -1.01 2.99 0.05
N -0.94 0.44 -0.57
C -1.11 -0.66 0.07
C -0.64 -0.97 1.45
P -2.01 -2.01 -0.80
N -2.67 -1.22 -2.15
H 3.65 -0.51 0.14
H 3.63 1.19 0.66
H 3.27 0.77 -1.03
H 1.62 2.33 0.64
H 0.36 -1.41 1.41
H -0.58 -0.07 2.06
H -1.31 -1.69 1.93
H -3.09 -1.94 0.10
H -2.64 -0.21 -2.08
H -2.24 -1.52 -3.01

20
transition state, 43 kcal/mol above the reactant
C 3.05 0.68 0.25
O 1.92 0.13 0.92
C 0.83 1.01 0.87
C 0.12 1.12 -0.35
Cl -0.24 2.73 -0.91
N -0.53 0.15 -0.95
C -0.87 -0.93 -0.23
C -0.38 -1.23 1.06
P -2.23 -1.95 -0.93
N -3.13 -0.88 -1.87
H 3.85 -0.04 0.36
H 3.35 1.63 0.70
H 2.83 0.84 -0.81
H 1.00 1.93 1.42
H 0.68 -1.45 1.18
H -0.07 0.09 1.42
H -1.03 -1.83 1.69
H -2.96 -1.93 0.28
H -2.99 0.11 -1.69
H -3.02 -1.05 -2.86

20
product, 3 kcal/mol relative to the reactant
C 2.89 1.12 0.95
O 1.83 0.23 1.28
C 0.55 0.81 1.21
C 0.06 0.99 -0.21
Cl 0.38 2.57 -0.90
N -0.55 0.16 -0.93
C -0.88 -1.13 -0.46
C 0.02 -2.04 -0.09
P -2.67 -1.55 -0.54
N -3.18 -0.94 -2.04
H 3.81 0.61 1.19
H 2.81 2.04 1.53
H 2.88 1.37 -0.12
H 0.54 1.78 1.72
H 1.08 -1.81 -0.04
H -0.12 0.12 1.71
H -0.31 -3.04 0.17
H -3.08 -0.45 0.25
H -2.72 -0.10 -2.36
H -3.19 -1.64 -2.77

Changing bonds at start, saddle and product (Å; atoms numbered as listed): C8–H16 1.09, 1.41, 2.82; C3–H16 2.83, 1.40, 1.09


N=C1[C@@H]2CN=C(O)[C@@]1(O)S2 → N=C1[C@@H]2CNC(=O)[C@@]1(O)S2 ([1,3] hydrogen shift)

16
reactant, positions in Å
N -0.55 -1.88 1.52
C -0.57 -0.90 0.74
C -1.23 -0.72 -0.60
C -0.17 -0.58 -1.69
N 0.94 0.30 -1.34
C 0.92 0.80 -0.18
O 1.86 1.66 0.24
C -0.15 0.55 0.87
O 0.12 1.02 2.12
S -1.77 0.95 -0.01
H -0.09 -1.62 2.40
H -2.04 -1.41 -0.85
H 0.23 -1.57 -1.92
H -0.62 -0.19 -2.61
H 2.47 1.79 -0.49
H 0.79 1.71 2.05

16
transition state, 35 kcal/mol above the reactant
N -0.53 -1.89 1.50
C -0.53 -0.87 0.76
C -1.15 -0.67 -0.61
C -0.08 -0.51 -1.69
N 0.97 0.37 -1.20
C 0.92 0.89 -0.02
O 1.90 1.70 0.15
C -0.16 0.57 0.97
O 0.05 1.02 2.24
S -1.74 0.97 0.01
H -0.13 -1.66 2.41
H -1.94 -1.37 -0.88
H 0.33 -1.49 -1.92
H -0.52 -0.10 -2.60
H 2.01 1.23 -1.09
H 0.73 1.71 2.20

16
product, -17 kcal/mol relative to the reactant
N -0.50 -1.89 1.50
C -0.52 -0.86 0.77
C -1.13 -0.64 -0.58
C -0.05 -0.47 -1.64
N 1.00 0.41 -1.14
C 0.99 1.00 0.07
O 1.82 1.80 0.47
C -0.15 0.59 1.00
O 0.04 1.04 2.26
S -1.73 1.00 0.02
H -0.09 -1.66 2.41
H -1.91 -1.34 -0.89
H 0.37 -1.45 -1.87
H -0.48 -0.04 -2.55
H 1.70 0.74 -1.78
H 0.77 1.67 2.19

Changing bonds at start, saddle and product (Å; atoms numbered as listed): O7–H15 0.96, 1.33, 2.49; N5–H15 2.30, 1.35, 1.01


CC(C)C(C)(Br)N(C)O → C=NC(C)(Br)C(C)C.O (loss of water)

23
reactant, positions in Å
C -1.86 0.50 -0.88
C -1.07 -0.46 0.01
C -0.74 -1.72 -0.78
C 0.19 0.08 0.73
C 0.72 -0.96 1.70
Br -0.45 1.59 1.96
N 1.22 0.52 -0.15
C 1.04 1.78 -0.85
O 2.45 0.67 0.57
H -1.40 0.61 -1.86
H -1.99 1.48 -0.43
H -2.85 0.07 -1.05
H -1.73 -0.73 0.84
H -0.37 -2.53 -0.15
H -1.64 -2.08 -1.28
H 0.01 -1.51 -1.54
H -0.11 -1.40 2.25
H 1.42 -0.52 2.40
H 1.23 -1.75 1.15
H 1.07 2.61 -0.15
H 1.86 1.88 -1.57
H 0.10 1.78 -1.38
H 3.01 -0.00 0.18

23
transition state, 57 kcal/mol above the reactant
C -1.83 0.37 -1.11
C -1.16 -0.60 -0.15
C -0.74 -1.86 -0.89
C 0.03 0.02 0.64
C 0.69 -0.99 1.56
Br -0.76 1.41 1.87
N 0.95 0.52 -0.31
C 0.97 1.83 -0.70
O 2.59 1.11 0.83
H -1.19 0.60 -1.96
H -2.11 1.30 -0.62
H -2.74 -0.09 -1.50
H -1.88 -0.87 0.63
H -0.39 -2.64 -0.22
H -1.60 -2.25 -1.44
H 0.05 -1.64 -1.61
H -0.07 -1.52 2.13
H 1.36 -0.47 2.24
H 1.27 -1.69 0.96
H 1.93 2.11 -0.01
H 1.29 1.96 -1.72
H 0.16 2.46 -0.35
H 3.29 0.87 1.46

23
product, -31 kcal/mol relative to the reactant
C -2.10 0.26 -1.12
C -1.29 -0.71 -0.28
C -1.01 -1.99 -1.08
C 0.02 -0.09 0.23
C 0.90 -1.04 1.03
Br -0.57 1.32 1.62
N 0.76 0.44 -0.84
C 1.16 1.63 -0.94
O 2.81 1.84 1.95
H -1.58 0.49 -2.05
H -2.30 1.19 -0.59
H -3.06 -0.19 -1.38
H -1.86 -0.98 0.61
H -0.56 -2.77 -0.47
H -1.95 -2.38 -1.47
H -0.35 -1.77 -1.92
H 0.32 -1.51 1.82
H 1.74 -0.51 1.45
H 1.28 -1.81 0.35
H 1.87 1.86 2.16
H 1.75 1.90 -1.81
H 0.93 2.39 -0.20
H 3.23 2.35 2.65

Changing bonds at start, saddle and product (Å; atoms numbered as listed): N7–O9 1.43, 2.08, 3.74; C8–H20 1.09, 1.22, 3.19; O9–H20 2.49, 1.47, 0.96